Calculated start, saddle point and product (gas phase, electronic energies; from a machine-learned potential, ±0.6 kcal/mol)

CC1(C)CC1SN → CC(C)(N)CC=S

Start (Å)
C -0.256 1.364 -0.772
C -0.604 0.268 0.200
C -0.823 0.735 1.617
C -1.434 -0.883 -0.281
C 0.027 -1.096 0.059
S 1.092 -1.516 -1.282
N 2.542 -0.752 -0.788
H -0.105 0.971 -1.775
H -1.060 2.100 -0.810
H 0.657 1.874 -0.461
H 0.069 1.234 1.999
H -1.654 1.441 1.667
H -1.052 -0.101 2.277
H -2.164 -1.320 0.385
H -1.695 -0.905 -1.330
H 0.234 -1.620 0.983
H 2.811 -0.036 -1.447
H 3.287 -1.427 -0.701

Saddle point (Å), 65 kcal/mol above the start
C -0.667 0.071 1.508
C -0.339 0.356 0.082
C 0.365 1.628 -0.246
C -1.190 -0.242 -0.965
C -0.549 -1.621 -1.207
S 1.069 -1.540 -1.613
N 1.619 -0.775 -0.042
H 0.180 0.240 2.169
H -1.034 -0.944 1.639
H -1.469 0.758 1.807
H 0.868 1.542 -1.208
H 1.077 1.925 0.520
H -0.397 2.410 -0.348
H -2.206 -0.388 -0.593
H -1.204 0.359 -1.871
H -0.824 -2.374 -0.472
H 1.591 -1.484 0.690
H 2.564 -0.377 -0.057

Product (Å), -11 kcal/mol from the start
C -0.610 -0.324 1.343
C 0.153 0.264 0.153
C 0.094 1.784 0.215
C -0.465 -0.189 -1.185
C -0.543 -1.673 -1.329
S 0.335 -2.570 -2.348
N 1.565 -0.118 0.136
H -0.207 0.080 2.271
H -0.509 -1.408 1.383
H -1.672 -0.077 1.300
H 0.605 2.219 -0.641
H 0.583 2.141 1.123
H -0.940 2.132 0.230
H -1.481 0.213 -1.237
H 0.129 0.227 -1.999
H -1.252 -2.174 -0.673
H 1.668 -1.121 0.039
H 2.003 0.141 1.012

Bond lengths, start to saddle to product (Å; atoms in order): C2–C5 1.51, 2.37, 2.54; S6–N7 1.71, 1.83, 3.70; C2–N7 3.45, 2.27, 1.46


C=C(OCC)N(C)NC → C=N.CCO/C(C)=N/C

Start (Å)
C -0.034 -1.225 1.919
C -0.076 -0.407 0.860
O 0.019 0.932 1.048
C -0.929 1.732 0.336
C -0.812 3.137 0.871
N -0.240 -0.820 -0.469
C -0.450 -2.241 -0.675
N 0.696 -0.203 -1.342
C 2.013 -0.832 -1.342
H 0.022 -2.294 1.809
H -0.046 -0.797 2.908
H -1.931 1.328 0.502
H -0.708 1.698 -0.731
H -1.519 3.788 0.360
H -1.022 3.162 1.937
H 0.194 3.521 0.706
H -0.641 -2.405 -1.734
H -1.324 -2.551 -0.109
H 0.400 -2.860 -0.370
H 0.286 -0.228 -2.265
H 2.017 -1.879 -1.660
H 2.424 -0.772 -0.335
H 2.656 -0.263 -2.009

Saddle point (Å), 39 kcal/mol above the start
C 0.654 -1.179 1.511
C -0.212 -0.391 0.760
O -0.182 0.926 1.053
C -0.951 1.795 0.208
C -0.742 3.195 0.727
N -0.836 -0.777 -0.333
C -0.905 -2.211 -0.570
N 0.842 -0.262 -1.627
C 1.958 -0.813 -1.021
H 0.579 -2.254 1.472
H 1.171 -0.737 2.349
H -2.000 1.499 0.258
H -0.611 1.679 -0.818
H -1.312 3.900 0.123
H -1.072 3.279 1.760
H 0.310 3.468 0.675
H -1.344 -2.375 -1.553
H -1.556 -2.681 0.168
H 0.066 -2.713 -0.533
H 0.394 -0.945 -2.231
H 2.332 -1.759 -1.410
H 1.672 -1.050 0.124
H 2.747 -0.077 -0.875

Product (Å), -24 kcal/mol from the start
C 0.291 -1.608 2.092
C -0.088 -0.665 0.990
O -0.175 0.602 1.436
C -0.532 1.596 0.468
C -0.545 2.923 1.182
N -0.303 -0.950 -0.228
C -0.174 -2.345 -0.621
N 0.076 0.217 -3.114
C 1.321 0.243 -2.858
H -0.531 -2.290 2.309
H 0.537 -1.051 2.989
H -1.505 1.346 0.046
H 0.196 1.579 -0.343
H -0.830 3.710 0.486
H -1.257 2.913 2.005
H 0.443 3.153 1.577
H -0.566 -2.465 -1.627
H -0.716 -3.025 0.041
H 0.874 -2.653 -0.637
H -0.422 -0.021 -2.252
H 1.729 0.043 -1.864
H 1.147 -2.208 1.786
H 2.026 0.476 -3.651

Changing bonds at start, saddle and product (Å; atoms numbered as listed): N6–N8 1.42, 2.18, 3.13; C9–H22 1.09, 1.20, 5.25; C1–H22 3.37, 1.72, 1.09


C=CC(C#CO)N=C → C=N[C@H]1C(=C=O)[C@@H]1C

Start (Å)
C -1.211 -0.925 -2.154
C -0.577 -0.924 -0.987
C -0.628 0.223 -0.011
C 0.717 0.790 0.166
C 1.830 1.229 0.299
O 3.012 1.770 0.488
N -1.294 -0.248 1.211
C -0.665 -0.193 2.311
H -1.812 -0.081 -2.465
H -1.150 -1.768 -2.826
H 0.022 -1.773 -0.676
H -1.285 0.988 -0.426
H 3.651 1.343 -0.091
H -1.168 -0.549 3.203
H 0.349 0.196 2.405

Saddle point (Å), 35 kcal/mol above the start
C 0.329 -0.261 -1.930
C -0.073 -0.596 -0.647
C -0.780 0.273 0.341
C 0.567 0.783 0.764
C 1.501 1.206 0.061
O 2.225 1.229 -0.956
N -1.597 -0.471 1.270
C -1.220 -0.497 2.480
H -0.166 0.559 -2.438
H 0.701 -1.063 -2.554
H 0.266 -1.535 -0.225
H -1.395 1.039 -0.128
H 1.566 0.445 -1.609
H -1.815 -1.051 3.195
H -0.319 0.017 2.820

Product (Å), -22 kcal/mol from the start
C 0.220 -0.511 -2.051
C 0.165 -0.603 -0.551
C -0.788 0.246 0.231
C 0.689 0.509 0.298
C 1.513 1.507 0.251
O 2.291 2.373 0.309
N -1.508 -0.326 1.324
C -0.960 -0.328 2.468
H -0.011 0.501 -2.379
H -0.499 -1.196 -2.499
H 0.323 -1.589 -0.128
H -1.388 0.941 -0.344
H 1.213 -0.769 -2.421
H -1.494 -0.784 3.294
H 0.024 0.107 2.648

Changing bonds at start, saddle and product (Å; atoms numbered as listed): O6–H13 0.96, 1.21, 4.30; C1–H13 5.75, 1.46, 1.09; C2–C4 2.44, 2.07, 1.49